Easiest reactions found, calculated (gas phase, no zero-point energy; relative to separate molecules; products apart, ions in contact; closed-shell steps only)

From CO/C(O)=C(\F)N(C)N
- C/N=C(/F)C(=O)OC.N: energy change -38.4 ± 0.7 kcal/mol, barrier 22.1 ± 0.6 kcal/mol  (loss of ammonia)
- CN(N)C(F)=C=O.CO: energy change +28.8 ± 0.7 kcal/mol, barrier 48.3 ± 0.6 kcal/mol  (loss of methanol)
- COC(O)/C(F)=[N+](/C)[NH-]: energy change +11.8 ± 0.7 kcal/mol, barrier 49.4 ± 0.6 kcal/mol  ([1,4] hydrogen shift)
From CN(C)C(=O)/N=C(/F)C=O
- CN(C)C1=NC(F)C(=O)O1: energy change -12.2 ± 0.7 kcal/mol, barrier 42.9 ± 0.7 kcal/mol
- CN(C)/C(O)=N/C(F)=C=O: energy change +28.9 ± 0.7 kcal/mol, barrier 43.4 ± 0.7 kcal/mol  ([1,5] hydrogen shift)
From CC(N)(O)CBr.FC1C=CN1
- CC(N)(O)CBr.FC1CC=N1: energy change -8.5 ± 0.8 kcal/mol, barrier 53.6 ± 0.8 kcal/mol  (hydrogen shift, carried by another molecule)
From C/C(S)=C\SC(=N)S
- CC(S)C=S.N#CS: energy change +15.6 ± 0.6 kcal/mol, barrier 40.0 ± 0.6 kcal/mol
- C=C(S)C=S.N=CS: energy change +24.3 ± 0.6 kcal/mol, barrier 61.3 ± 0.6 kcal/mol
From NB(N)C1=C2CC2O1
- NB(N)C(=O)C1=CC1: energy change -42.5 ± 0.6 kcal/mol, barrier 18.0 ± 0.6 kcal/mol  (ring opening)
From C=C[C@](C)(N)C[C@H](C)O
- C/C=C(/C)N.C=C(C)O: energy change +15.0 ± 0.6 kcal/mol, barrier 60.4 ± 0.6 kcal/mol
- C[C@H]1C[C@@](C)(N)CCO1: energy change -11.8 ± 0.6 kcal/mol, barrier 72.2 ± 0.6 kcal/mol
- C=CC(C)(N)/C=C/C.O: energy change +16.3 ± 0.6 kcal/mol, barrier 73.3 ± 0.6 kcal/mol  (loss of water)
- C.C=CC(C)(N)CC=O: energy change +13.7 ± 0.6 kcal/mol, barrier 91.5 ± 0.6 kcal/mol  (loss of methane)
- C=CC(C)=N.CC(C)O: energy change +15.9 ± 0.6 kcal/mol, barrier 103.2 ± 0.6 kcal/mol
- C=C.CC(=N)CC(C)O: energy change +20.1 ± 0.6 kcal/mol, barrier 105.0 ± 0.6 kcal/mol  (loss of ethylene)
From C/N=C1\OC(=O)CC1(C)N=N
- CC1=NNC(=O)C1.CN=C=O: energy change -12.5 ± 0.8 kcal/mol, barrier 29.9 ± 0.8 kcal/mol
- CNC1=C(C)CC(=O)O1.N#N: energy change -44.7 ± 0.8 kcal/mol, barrier 40.8 ± 2.1 kcal/mol  (loss of nitrogen)
From C/C(O)=C1/CN(C)C(Cl)=N1
- CC(=O)C1CN(C)C(Cl)=N1: energy change -7.4 ± 0.7 kcal/mol, barrier 63.3 ± 0.7 kcal/mol  ([1,3] hydrogen shift)
- CC([O-])=C=[N+]=C(Cl)N(C)C: energy change +47.6 ± 0.7 kcal/mol, barrier 83.0 ± 0.7 kcal/mol
- C/C(O)=C1/CN(CCl)C=N1: energy change -2.5 ± 0.7 kcal/mol, barrier 84.1 ± 2.1 kcal/mol
- C=C=C1CN(C)C(Cl)=N1.O: energy change +33.3 ± 0.7 kcal/mol, barrier 85.9 ± 0.7 kcal/mol  (loss of water)
- C/C(O)=C1\N=CN(C)C1Cl: energy change -6.2 ± 0.7 kcal/mol, barrier 86.5 ± 0.8 kcal/mol
- C/C(O)=C1/C=[N+](C)C=N1.[Cl-]: energy change +12.4 ± 0.7 kcal/mol, barrier 87.9 ± 0.7 kcal/mol  (loss of chloride)
- C.CN1CC(=C=O)N=C1Cl: energy change +26.0 ± 0.7 kcal/mol, barrier 91.0 ± 0.7 kcal/mol  (loss of methane)